[1,3] shift of a group: 10 computed examples (electronic energies, gas phase; closed-shell steps only)

(barrier; eV)
CCO[SiH2]NC(=O)N=C=O | CCO[SiH2]OC(=N)N=C=O | 0.73 ± 0.03
O=C=C1[C@H](Br)O[C@@H]1Cl | O=C(Cl)C1=COC1Br | 1.25 ± 0.02
CCC(O)(O)C=C=O | CC/C(O)=C/C(=O)O | 1.50 ± 0.01
B/C(C)=C(\O)N(C=O)CC | BC(C)(C=O)/C(O)=N/CC | 1.78 ± 0.03
Nc1cc(S)on1 | NC1=NC1C(=O)S | 2.11 ± 0.09
[SiH3]C1CN=C(Cl)O1 | O=C(Cl)N1CC1[SiH3] | 2.17 ± 0.02
CS(=O)CC(N)=O | [CH2-][S+](C)OC(N)=O | 2.52 ± 0.02
C[C@@]1(F)CN=C[C@@H]2CN[C@@H]21 | C[C@@]1(F)CN2C=CCN[C@@H]21 | 2.54 ± 0.09
CCN(C#CCl)C(F)OS | CCC(Cl)=C=NC(F)OS | 3.09 ± 0.09
CCN(C)C(F)=S | CC/N=C(\F)SC | 3.12 ± 0.02